Computed reactions, easiest found (electronic energies, gas phase; reactants and products apart; ±0.8 kcal/mol)

BC(C)C(=C)C.O=C1C(=O)C1Cl
* C=C(C)[C@@H](C)BO[C@H]1C(=O)[C@H]1Cl, ΔE -69.2 kcal/mol, barrier 1.3 kcal/mol  (addition)
C/C(CO)=C1\NCC(C)(O)O1
* CC(=O)CNC(=O)C(C)CO, ΔE -19.6 kcal/mol, barrier 35.7 kcal/mol
* CC(=O)CN/C(O)=C(\C)CO, ΔE 3.8 kcal/mol, barrier 47.9 kcal/mol
* C[C@@H](CO)C1=NC[C@](C)(O)O1, ΔE -13.4 kcal/mol, barrier 65.5 kcal/mol  ([1,3] hydrogen shift)
* CC(=C=NCC(C)(O)O)CO, ΔE 17.1 kcal/mol, barrier 67.7 kcal/mol
* C=C1CN/C(=C(\C)CO)O1.O, ΔE 22.1 kcal/mol, barrier 72.7 kcal/mol  (loss of water)
* C[C@@H](CO)C1=NC[C@@](C)(O)O1, ΔE -13.6 kcal/mol, barrier 72.8 kcal/mol